Calculated reactions (gas phase, no zero-point energy; relative to the pair in contact; products in contact; machine-learned potential)

C=[N+]([O-])[O-:2].OCCCN=C=[NH:1]>>C=[N+]([O-])[OH:2].OCCCN=C=[N-:1]
broken N1–H3; formed H3–O2
barrier 4.8 ± 0.8 kcal/mol; energy change -0.7 ± 0.8 kcal/mol

C=[N+]([O-])[O-:3].N=C=[N:2][CH2:1]CCO>>C=[N+]([O-])[O:3][CH2:1]CCO.[NH-]C#[N:2]
broken C1–N2; formed C1–O3
barrier 34.9 ± 0.8 kcal/mol; energy change 5.8 ± 0.8 kcal/mol

N=C=NCC[CH2:1][OH:2].[O-][N+]([O-])=[CH2:3]>>N=C=NCC[CH2-:1].O=[N+]([O-])[CH2:3][OH:2]
broken C1–O2; formed O2–C3
barrier 66.8 ± 2.1 kcal/mol; energy change 43.6 ± 2.1 kcal/mol